Isomers, calculated energies in eV (electronic energies, gas phase; best shapes found; machine-learned potential, ±0.02 eV)

SC1C=CCC1  0.00
C=CCCC=S  0.77
C[C@@H]1C[C@H]1C=S  0.77
C=CC/C=C/S  0.80
C[C@@H]1C[C@@H]1C=S  0.84
C=C[C@@H]1C[C@H]1S  1.02

O=C=C/C(F)=C(/F)CF  0.00
O=C=CC(F)/C(F)=C/F  0.09
O=C=CC(F)/C(F)=C\F  0.14
O=C=C=C(CF)C(F)F  0.25
O=C=C1[C@@H](F)[C@@]1(F)CF  0.73
OC#CC(F)/C(F)=C\F  1.70

C=C(CO)C(=N)F  0.00
CC1(C(=N)F)CO1  0.39
C=C1COC1(N)F  0.45
NC(F)=C1COC1  1.08
CC1(CO)N=C1F  1.33

CNCC(=O)[BH-](C)C#[O+]  0.00
CBC1(O)CNCC1=O  0.21
C/B=C/CNCC(=O)O  0.55

C=C1CC(C)(C)C1SS  0.00
CC1(C)CC2(C)C1S2=S  0.40
C=C1[CH-][S+](S)C(C)(C)C1  0.64

C[C@@H]1C[C@@H](CO)CC1=O  0.00
C=C1C[C@@H](CO)C[C@@H]1O  0.72
C[C@@]12C[C@@H](CO)C[C@@H]1O2  0.87